Computed reactions and their energies (gas phase, no zero-point energy; reactants and products apart; closed-shell steps only)

CC1=C[SiH]1O.FC1=C(CS)P1
→ C[C@]1([C@]2(F)P=C2CS)C[Si@H]1O: ΔE = -44.4 ± 0.8 kcal/mol

C=C(C)C#CCBr
→ C=C=C(Br)C(=C)C: ΔE = -0.2 ± 0.5 kcal/mol
→ CC(C)=C=C=CBr: ΔE = 7.3 ± 0.5 kcal/mol

OC(Cl)=C=S.OC1NC1(O)O
→ O=C(O)C(O)N/C(S)=C(\O)Cl: ΔE = -66.9 ± 0.8 kcal/mol
→ O=C(Cl)C=S.OC1NC1(O)O: ΔE = -24.8 ± 0.8 kcal/mol

C[SiH2]CC=S
→ C=CS[SiH2]C: ΔE = -10.4 ± 0.3 kcal/mol
→ C[SiH]1CCS1: ΔE = -24.7 ± 0.4 kcal/mol
→ C[Si@H]1C[C@@H]1S: ΔE = 12.4 ± 0.4 kcal/mol
→ C[SiH2]/C=C\S: ΔE = 3.4 ± 0.3 kcal/mol
→ C=CS.C=[SiH2]: ΔE = 57.1 ± 0.4 kcal/mol

C#CC1(O)NC=C(Cl)C1=C
→ C#CC(=O)/C(C)=C(/Cl)C=N: ΔE = 2.5 ± 0.7 kcal/mol
→ C#CC(=O)C(=C)/C(Cl)=C\N: ΔE = 1.9 ± 0.7 kcal/mol
→ C#CC1=NC=C(Cl)C1=C.O: ΔE = 4.8 ± 0.7 kcal/mol
→ C=C1C(Cl)=CN2C(=C)C12O: ΔE = 6.0 ± 0.7 kcal/mol
→ C=C1[C@]2(Cl)C=C[C@@]1(O)N=C2: ΔE = -15.0 ± 0.7 kcal/mol

C[C@H](O)[C@](C)(O)NN
→ C/C(=N\N)C(C)O.O: ΔE = 6.7 ± 0.6 kcal/mol
→ CC(=O)C(C)O.NN: ΔE = 14.3 ± 0.6 kcal/mol
→ CC(O)NN.CC=O: ΔE = 18.5 ± 0.6 kcal/mol
→ C.CC(O)(C=O)NN: ΔE = 12.9 ± 0.6 kcal/mol

CCCC(C)/C(=C/S)ON
→ CCC[C@H](C)[C@@H](C=S)ON: ΔE = 1.2 ± 0.7 kcal/mol
→ CCC[C@H](C)[C@]1(CS)NO1: ΔE = -3.4 ± 0.7 kcal/mol

COCNC=O.N[C@H]1[C@H]2CCN12
→ COCN[C@H](O)N[C@H]1[C@H]2CCN12: ΔE = 1.2 ± 0.8 kcal/mol

C=C1CC1Br
→ C=CC(=C)Br: ΔE = -21.4 ± 0.3 kcal/mol
→ BrCC1=CC1: ΔE = 12.2 ± 0.3 kcal/mol
→ Br.C=C1C=C1: ΔE = 36.0 ± 0.4 kcal/mol
→ C=C=CCBr: ΔE = -7.9 ± 0.4 kcal/mol
→ C#CCCBr: ΔE = -7.4 ± 0.4 kcal/mol
→ C=C/C=C/Br: ΔE = -20.8 ± 0.3 kcal/mol
→ C#CC(C)Br: ΔE = -6.4 ± 0.3 kcal/mol

C=C1CC(O)N1.FC1(C=S)C=C1
→ O[C@H]1CC(C[C@@H]2C[C@@]2(F)C=S)=N1: ΔE = -46.9 ± 0.8 kcal/mol
→ OC1C=C(CSCC2(F)C=C2)N1: ΔE = -15.0 ± 0.9 kcal/mol
→ OC1CC(C/C=C\C(F)=C\S)=N1: ΔE = -54.5 ± 0.8 kcal/mol

CC(=O)[C@H](C)[C@H]([BH2-]Cl)C=[NH2+]
→ C=C=O.CCC([BH2-]Cl)C=[NH2+]: ΔE = 31.8 ± 0.7 kcal/mol

CON[C@H](BO)C[C@@H](C)SC
→ COBO.CSC(C)CC=N: ΔE = -50.9 ± 0.8 kcal/mol
→ C=O.CSC(C)CCNBO: ΔE = -50.4 ± 0.8 kcal/mol